Computed reactions, easiest found (gas phase, no zero-point energy; products apart; closed-shell steps only; from a machine-learned potential)

Reactant: CC1=NC1(C)C(F)F
Product: CC(C)(C#N)C(F)F
Reaction energy: -33.8 ± 0.6 kcal/mol
Barrier: 60.5 ± 2.1 kcal/mol

Reactant: CC1=NC1(C)C(F)F
Product: CC1=N[C@H](F)[C@@]1(C)F
Reaction energy: -9.7 ± 0.6 kcal/mol
Barrier: 66.7 ± 0.6 kcal/mol

Reactant: CC1=NC1(C)C(F)F
Product: CC(=C/F)/N=C(/C)F
Reaction energy: -14.8 ± 0.6 kcal/mol
Barrier: 70.4 ± 0.6 kcal/mol

Reactant: CC1=NC1(C)C(F)F
Product: C=CC(F)F.CC#N
Reaction energy: -9.6 ± 0.6 kcal/mol
Barrier: 76.4 ± 0.6 kcal/mol

Reactant: CC1=NC1(C)C(F)F
Product: C=C(C(C)=N)C(F)F
Reaction energy: -17.7 ± 0.6 kcal/mol
Barrier: 78.2 ± 0.6 kcal/mol

Reactant: CC1=NC1(C)C(F)F
Product: CC1(C(F)F)CC1=N
Reaction energy: +3.4 ± 0.6 kcal/mol
Barrier: 83.2 ± 2.1 kcal/mol